Calculated reactions (gas phase, electronic energies; relative to separate molecules)

product, barrier (kcal/mol)

Reactions of CC/N=C/CCCO
CCNC1CCCO1	46.3 ± 0.6
C=C.N=CCCCO	73.4 ± 0.6
C=O.CC/C=N/CC	95.8 ± 2.1
CCCO/C=N/CC	107.5 ± 0.6

Reactions of C=CC(C)CC.CS/C(C)=N/N
CC[C@H](C)[C@H](C)N/N=C(\C)SC	51.9 ± 0.9

Reactions of C#CC(C)(N)CN
C=C=C(C)N.C=N	50.5 ± 0.5
C#C/C(C)=C/N.N	76.3 ± 0.5
CC12CNC[C-]1[NH2+]2	83.5 ± 2.1
C=C1NC1(C)CN	90.4 ± 0.5